Calculated relative energies of isomers, kJ/mol (electronic energies, gas phase; best shapes found; ±2 kJ/mol)

| isomer | energy |
|---|---|
| C=C1C[C@@H](C)N[C@H]1C | 0 |
| C=C(C)C(C)/N=C/C | 38 |
| C=CC(=C)CC(C)N | 43 |
| C=CNC(C)C(=C)C | 59 |
| C=CCC(=C)C(C)N | 63 |
| C[C@@H]1C[C@@]2(C)[C@H](C)N12 | 104 |
| C[C@@H]1C[C@]2(C)[C@H](C)N12 | 129 |